Isomers by computed energy, kJ/mol (electronic energies, gas phase; best shapes found; ±2 kJ/mol)

isomer,energy
C/C=C1\CCSC1C,0
CC=C1[C@H](C)S[C@H]1C,52
C=C[C@]1(CC)S[C@H]1C,57
C=C/C(=C\C)C(C)S,71
C[C@H](S)C1=CC[C@H]1C,100